Calculated barriers (gas phase, no zero-point energy; relative to separate molecules; closed-shell steps only)

product, barrier (eV)

From CCNCC(=O)CS
CCNCC1(O)CS1	1.66 ± 0.02
C=C(O)CS.CC=N	2.83 ± 0.02
CCN/C=C(/O)CS	3.01 ± 0.02  ([1,3] hydrogen shift)
C=C.NCC(=O)CS	3.30 ± 0.02  (loss of ethylene)
CCNCC(=O)SC	3.39 ± 0.02
C=S.CCNCC=O	4.92 ± 0.03
From C=C(C)C1C=C1.N=CC(=O)C=O
C=C(CC(O)C(=O)C=N)C1C=C1	0.93 ± 0.04  (addition)
CC1(C2C=C2)COC(C=O)=CN1	1.25 ± 0.04  ([4+2] cycloaddition)
C=C(C)C1=C[C@@H]1O[C@@H](C=N)C=O	1.27 ± 0.04  (addition)
C=C(C)[C@@H]1C[C@H]1OC(=C=N)C=O	1.61 ± 0.04  (addition)
From C=C1CC(Br)=C=CC1=N
BrC1=C=CC2=C(CN2)C1	2.66 ± 0.03  (ring closure (ring of 4))
CC12CC(Br)=C=CC1=N2	3.27 ± 0.10
C=CCC(Br)=C=CC#N	4.11 ± 0.03
From CCNC1=CC1.C[C@@H]1C(=S)[C@H]1Cl
CCNC1(SC2=C(Cl)C2C)CC1	0.95 ± 0.04  (addition)
From [O-]C1=NC[NH+]=C1
O=C1C=NC=N1.[H][H]	2.51 ± 0.09  (loss of hydrogen)
From C=C1CC1(O)F.CNOC#CF
CNO/C(=C\F)CC1=CC1(O)F	1.42 ± 0.04  (addition)
From CO/C=C(/C=S)OC
CO/C(=C/S)C1CO1	2.50 ± 0.03
C=[O+]/C(=C\[S-])COC	2.65 ± 0.03  ([1,4] hydrogen shift)
C[O+](C)/C(C=O)=C\[S-]	3.71 ± 0.03  ([1,4] shift of a group)
From C=C(CCC)/C(C)=C/C
CCCC1=C(C)C(C)C1	1.80 ± 0.02  (ring closure (ring of 4))
C=C1C[C@@H](C)[C@H](C)[C@H]1C	4.37 ± 0.02
From CC1(OC(F)=S)NC=C1CO
CC1=NC=C1CO.O=C(F)S	1.05 ± 0.03
C/C(OC(F)=S)=C(\C=N)CO	1.30 ± 0.03  (ring opening)
C/C(OC(F)=S)=C(/C=N)CO	1.49 ± 0.03  (ring opening)
C[C@@]12N=C[C@]1(CO)S[C@@H](F)O2	1.81 ± 0.04
C[C@@]12N=C[C@]1(CO)[C@](F)(S)O2	1.90 ± 0.04
C[C@@]1(OC(F)=S)N2C[C@]21CO	3.35 ± 0.09
C[C@@]1(OC(F)=S)NC[C@@]12CO2	3.42 ± 0.03
From CN1CN2N(C1)C2(O)O
CN1CNN(C(=O)O)C1	1.57 ± 0.03
CN1C[N-][N+](=C(O)O)C1	1.74 ± 0.03  (ring opening)
CN1CN2C(=O)N2C1.O	1.95 ± 0.03  (loss of water)
CN(C=N)CN=C(O)O	2.44 ± 0.09
From CNCOC=S.N#CC1BN1
CN(COC=S)C(=N)C1BN1	2.58 ± 0.04  (addition)
From CC(F)CC=N
C/C=C/C=N.F	2.51 ± 0.02  (loss of hydrogen fluoride)
C=CF.C=CN	2.58 ± 0.02
C=CCC=N.F	2.59 ± 0.02  (loss of hydrogen fluoride)
CC(F)/C=C\N	2.88 ± 0.02  ([1,3] hydrogen shift)
C=CC.N=CF	3.43 ± 0.02  (loss of propene)
N[C@H]1C[C@H](F)C1	4.27 ± 0.02
C#N.CC(C)F	4.67 ± 0.09  (loss of hydrogen cyanide)